Calculated reaction path (gas phase, electronic energies; ±2 kJ/mol)

COC(=O)CC(CC=O)C(=O)OC → COC(=O)[C@H]1C=CO[C@@](O)(OC)C1

Reactant (Å):
C 0.05 -0.95 -0.47
C -0.44 0.43 -0.03
C 0.68 1.36 0.42
C 1.32 0.96 1.71
O 0.96 0.04 2.40
C 0.83 -0.89 -1.75
O 1.00 0.09 -2.43
O 1.31 -2.10 -2.07
C 2.04 -2.14 -3.31
C -1.53 0.27 1.01
O -2.20 -0.72 1.17
O -1.72 1.41 1.70
C -2.75 1.33 2.69
H 0.67 -1.41 0.31
H -0.79 -1.62 -0.62
H -0.93 0.90 -0.89
H 0.31 2.38 0.54
H 1.45 1.41 -0.36
H 2.18 1.59 2.02
H 2.32 -3.18 -3.44
H 1.41 -1.81 -4.13
H 2.92 -1.51 -3.25
H -2.50 0.57 3.43
H -3.70 1.08 2.23
H -2.79 2.31 3.15

Transition state (Å), 190 kJ/mol above it:
C -0.51 -0.93 -0.65
C -0.78 0.48 -0.10
C 0.49 1.27 0.18
C 1.63 0.61 0.64
O 1.87 -0.61 0.43
C 0.78 -0.96 -1.38
O 1.21 0.08 -1.98
O 1.26 -2.13 -1.69
C 2.54 -2.14 -2.34
C -1.66 0.39 1.13
O -1.99 -0.62 1.69
O -2.03 1.62 1.54
C -2.84 1.63 2.72
H -0.48 -1.66 0.15
H -1.29 -1.22 -1.35
H -1.37 1.05 -0.84
H 0.37 2.32 0.43
H 1.02 0.90 -1.24
H 2.43 1.23 1.09
H 2.80 -3.18 -2.43
H 2.47 -1.67 -3.31
H 3.25 -1.61 -1.71
H -2.33 1.11 3.53
H -3.79 1.14 2.53
H -2.98 2.67 2.96

Product (Å), at +66 kJ/mol:
C -0.26 -0.90 -0.34
C -0.65 0.49 0.12
C 0.55 1.17 0.72
C 1.78 0.70 0.54
O 2.11 -0.38 -0.24
C 1.06 -0.84 -1.09
O 0.99 0.00 -2.21
O 1.37 -2.10 -1.50
C 2.59 -2.22 -2.24
C -1.78 0.43 1.13
O -2.23 -0.57 1.62
O -2.22 1.67 1.41
C -3.29 1.71 2.37
H -0.14 -1.57 0.51
H -1.01 -1.33 -1.01
H -1.03 1.08 -0.72
H 0.42 2.05 1.34
H 1.13 0.90 -1.92
H 2.66 1.13 1.00
H 2.71 -3.29 -2.42
H 2.52 -1.69 -3.19
H 3.43 -1.85 -1.66
H -2.96 1.28 3.32
H -4.14 1.15 2.01
H -3.53 2.76 2.49

Bond lengths, start to saddle to product (Å; atoms in order): C3–H18 1.09, 1.56, 2.72; O5–C6 4.26, 2.14, 1.43; O7–H18 2.50, 1.13, 0.96